Lowest calculated barriers found (electronic energies, gas phase; reactants and products apart; machine-learned potential)

product, reaction energy, barrier (kcal/mol)

From N#Cc1[c-][nH+]cs1
N#CC#CNC=S	3 ± 1	14 ± 1
N#Cc1cncs1	-44 ± 1	45 ± 1
N#CC1=C=NCS1	33 ± 2	68 ± 1
N#CC1=[C-][NH2+][C]S1	65 ± 1	86 ± 1
[CH]NC1=C(C#N)S1	70 ± 1	97 ± 1


From NCC(=O)C(=O)O
NCC1(O)OC1=O	26 ± 1	37 ± 1
[NH2+]=CC([O-])=C(O)O	41 ± 1	58 ± 1
NCC(=O)O.[C-]#[O+]	0 ± 1	59 ± 1
O=C1CNC1(O)O	26 ± 1	61 ± 1
N/C=C(/O)C(=O)O	-1 ± 1	73 ± 1
NC=C=O.O=CO	33 ± 1	74 ± 2
NCC=O.O=C=O	-5 ± 1	79 ± 1


From CC1=NC(Cl)C1.C[C@@H]1N=N[C@H]1C
CC1=NN([C@]2(C)C[C@@H](Cl)N2)[C@H]1C	-26 ± 1	40 ± 1


From C=C(/C=C\C)O/C(C)=N/C
C=C/C=C(\C)O/C(C)=N/C	-3 ± 1	38 ± 1
C=C=CC(C)N(C)C(C)=O	-6 ± 1	38 ± 1
C=C[C@@H]1C(=C)O[C@@H](C)N1C	-1 ± 1	47 ± 1
C=C1OC(=C)N(C)C1CC	-10 ± 1	56 ± 1